Isomers, calculated energies in kcal/mol (electronic energies, gas phase; best shapes found; from a machine-learned potential)

isomer,energy
C=C(C)C1=C(C=S)NC1C,0.0
C=C(C)C(=C=C=S)C(C)N,6.5 ± 0.7
C=C(C)[C@@H]1C(=C=S)C[C@@H]1N,7.6 ± 0.7
C=C(C)[C@@H]1C#CSN[C@@H]1C,47.1 ± 0.7

isomer,energy
C/C=C\C(N)=C\C(C)OCC,0.0
CCO[C@@H](C)[C@H]1C(N)=C[C@H]1C,7.7 ± 0.8
CCO[C@@H](C)C[C@H](C)C=C=N,10.4 ± 0.8

isomer,energy
C=C1CC(C#CCOC)=N1,0.0
C#CCC(=N)C#CCOC,6.3 ± 0.7
COCC#CC(=N)C1C=C1,24.5 ± 0.7

isomer,energy
C=NC(C)(N)/C=C/S,0.0
C=C(N)C(C=S)NC,1.7 ± 0.6
CC(=[NH2+])N(C)/C=C/[S-],8.4 ± 0.6
CN1[C@@H](C=S)[C@@]1(C)N,11.2 ± 0.6
CN1[C@H]2[C@H](S)N[C@]21C,24.0 ± 0.6

isomer,energy
CNC/C(=N/N)C(=O)F,0.0
CN/C=C(/NN)C(=O)F,0.4 ± 0.6
C/N=C/C(NN)=C(\O)F,16.8 ± 0.6

isomer,energy
C[C@@H](O)[C@@]12CCCN1CNC2,0.0
C[C@@H]1O[C@H](C)[C@]2(C)CNCN12,3.6 ± 0.8
C=CN1CNC[C@@]1(C)[C@@H](C)O,14.8 ± 0.8
C=C(CNC/N=C\C)C(C)O,31.0 ± 0.8
C=CN(CN=C)[C@H](C)[C@@H](C)O,31.5 ± 0.8

isomer,energy
C=C(C=N)N=C=CC(O)Cl,0.0
OC(Cl)/C=C/N=C1\C=NC1,10.8 ± 0.7
OC(Cl)C=C=NC1=CNC1,25.7 ± 0.7
O[C@@H](Cl)CC1=N[C@]12C=NC2,26.6 ± 0.7
OC(Cl)C#CN=C1CNC1,33.8 ± 0.7
O/C(Cl)=C\[C]N=C1CNC1,41.8 ± 0.7

isomer,energy
CCC(CC)NC(C)=O,0.0
CCC(CC)/N=C(\C)O,13.3 ± 0.6
CCC(CC)OC(C)=N,15.0 ± 0.6
C=C(O)NC(CC)CC,27.4 ± 0.6

isomer,energy
CC#C/C=C/C(=O)O,0.0
C=C=C=CCC(=O)O,14.8 ± 0.3
CC(O)=C=CC=C=O,25.1 ± 0.3
CC1=C=CC=C(O)O1,37.0 ± 0.4
CC#CC=C=C(O)O,46.5 ± 0.3

isomer,energy
O=C(O)/C=C\Cl,0.0
O=C=CC(O)Cl,19.7 ± 0.4
OC(O)=C=CCl,40.6 ± 0.4